[1,3] shift of a group: 16 computed examples (gas phase, electronic energies; closed-shell steps only)

barrier, reaction energy in kcal/mol
BC(C)N=C → BC/N=C/C: 4.2 ± 0.3, -5.3 ± 0.3
C[C@@H]1N[C@@H]1C(Cl)=C=O → CC1C=C(Cl)C(=O)N1: 29.0 ± 0.6, -53.1 ± 0.6
O=C(C#CC1CCO1)C=S → O=C(C=S)C1=C=CCCO1: 60.5 ± 0.7, 1.1 ± 0.7
C[C@@H](O)C#C[C@](C)(Cl)CCl → CC(=C=C(Cl)C(C)O)CCl: 46.8 ± 0.7, -2.4 ± 0.7
C#C[C@@]1(OC)OC[C@H](C)C1=C → C#CCC1=C(OC)OCC1C: 74.9 ± 0.4, -4.0 ± 0.4
C=C=CC1C=N1 → C=C1C=CC=N1: 27.4 ± 2.0, -59.2 ± 0.4
N#COC(=O)F → O=C=NC(=O)F: 55.0 ± 0.4, -29.6 ± 0.4
C#CC(Br)CO → OCC=C=CBr: 56.3 ± 2.0, 1.5 ± 0.4
CC/C(N)=C(/C)CCl → C=C(C)C(N)(Cl)CC: 24.3 ± 0.6, -0.9 ± 0.6
C=C1NC/C(=N/COC)O1 → COC/N=C1/CNC(=O)C1: 66.9 ± 0.7, -23.1 ± 0.7
C#COC(CC)ON → CCC(C=C=O)ON: 36.1 ± 0.6, -33.5 ± 0.6
C/C(Cl)=N/C12CN1C2 → CC1(Cl)CN2CC2=N1: 76.6 ± 0.6, 4.2 ± 0.6
CN(CC=O)C(O)=S → CS/C(O)=N/CC=O: 73.2 ± 0.6, 9.6 ± 0.6
C=C(C(C)=O)C(C)=O → C=C=C(C)OC(C)=O: 58.3 ± 0.4, 18.8 ± 0.3
C#C[C@@H]1N[C@H](Cl)CS1 → ClC1CSC=C=CN1: 60.3 ± 2.1, 6.2 ± 0.6
CC/C(O)=C(\CO)CF → C=C(CO)C(O)(F)CC: 49.4 ± 0.7, -5.9 ± 0.6